Easiest reactions found, calculated (electronic energies, gas phase; relative to separate molecules; products apart, ions in contact)

From O=C([SiH3])/N=C1\NCCC12CC2
  O/C([SiH3])=N\C1=NCCC12CC2   energy change 27 ± 3 kJ/mol, barrier 37 ± 3 kJ/mol
  N=C1N=C([SiH3])OCCC12CC2   energy change 94 ± 3 kJ/mol, barrier 378 ± 3 kJ/mol
  C=CC1(/C(N)=N/C(=O)[SiH3])CC1   energy change 58 ± 3 kJ/mol, barrier 411 ± 3 kJ/mol

From CC1=C(N)C1.OC(OCl)OBr
  C[C@@H]1C[C@@]1(N)O[C@@H](OCl)OBr   energy change -155 ± 3 kJ/mol, barrier 68 ± 3 kJ/mol

From CC1=C=CC(S)OC1
  C=O.CC#C/C=C/S   energy change 7 ± 2 kJ/mol, barrier 117 ± 2 kJ/mol
  C#CC(=C)C.O=CS   energy change -29 ± 2 kJ/mol, barrier 118 ± 2 kJ/mol
  CC(=C=CC=S)CO   energy change -85 ± 2 kJ/mol, barrier 144 ± 2 kJ/mol

From C=C1SCN1C.C=NCC1NS1
  C=C1SC[N+]1(C)[S-].C=NCC=N   energy change 43 ± 4 kJ/mol, barrier 68 ± 4 kJ/mol

From CSC1=C(C(F)Cl)SN1
  CSC(=N)C(=S)C(F)Cl   energy change -57 ± 3 kJ/mol, barrier 100 ± 9 kJ/mol
  CSC(=N)/C(=C/F)SCl   energy change -53 ± 3 kJ/mol, barrier 190 ± 3 kJ/mol
  C[NH+]1SC(C(F)Cl)=C1[S-]   energy change 57 ± 3 kJ/mol, barrier 294 ± 3 kJ/mol

From C/C(O)=[NH+]/CC(=O)O
  CC1=[NH+]CC(O)(O)O1   energy change 34 ± 2 kJ/mol, barrier 79 ± 2 kJ/mol
  C/C(O)=[NH+]/C=C(O)O   energy change 84 ± 2 kJ/mol, barrier 283 ± 2 kJ/mol
  C=[NH+]C(C)=O.O=CO   energy change 126 ± 2 kJ/mol, barrier 313 ± 2 kJ/mol
  C/[NH+]=C(/C)O.O=C=O   energy change -45 ± 2 kJ/mol, barrier 345 ± 2 kJ/mol